Isomers by computed energy, kcal/mol (electronic energies, gas phase; best shapes found; ±0.6 kcal/mol)

| isomer | energy |
|---|---|
| C[C@H]1CC[C@H]1C(=N)F | 0.0 |
| N[C@]1(F)C[C@H]2CC[C@H]21 | 10.3 |
| [NH3+][C@]1(F)C[C@H]2CC[C-]21 | 93.2 |